Computed reactions, easiest found (electronic energies, gas phase; products apart)

Reactions of C=COC(Cl)/C=C/C#CC
1. CC#CC(/C=C/Cl)CC=O; ΔE -12 ± 1 kcal/mol   Ea = 33 ± 1 kcal/mol
2. C=C=O.CC#CC/C=C/Cl; ΔE +8 ± 1 kcal/mol   Ea = 53 ± 1 kcal/mol
3. CC#CC=C=CCl.CC=O; ΔE +22 ± 1 kcal/mol   Ea = 61 ± 1 kcal/mol
Reactions of CN(C)CC(N)(N)F
1. CN(C)CC(=N)N.F; ΔE +8 ± 1 kcal/mol   Ea = 28 ± 1 kcal/mol
2. CN(C)/C=C(\N)F.N; ΔE +25 ± 1 kcal/mol   Ea = 78 ± 1 kcal/mol
3. CNCC(N)(F)NC; ΔE +2 ± 1 kcal/mol   Ea = 91 ± 1 kcal/mol
4. CN(C)C(N)(F)CN; ΔE +3 ± 1 kcal/mol   Ea = 114 ± 1 kcal/mol
Reactions of C=COC(/C=C/C(F)F)P(C)C
1. CP(C)/C=C/C(CC=O)C(F)F; ΔE -20 ± 1 kcal/mol   Ea = 30 ± 1 kcal/mol
2. CC=O.CP(C)C=C=CC(F)F; ΔE +13 ± 1 kcal/mol   Ea = 54 ± 1 kcal/mol
3. C/C=[O+]\[C-](/C=C/C(F)F)P(C)C; ΔE +37 ± 2 kcal/mol   Ea = 57 ± 1 kcal/mol
Reactions of C=COC(/C=C\S)CCl
1. C=CO.S=C/C=C/CCl; ΔE +10 ± 1 kcal/mol   Ea = 33 ± 1 kcal/mol
2. O=CCC(S)/C=C/CCl; ΔE -16 ± 1 kcal/mol   Ea = 35 ± 1 kcal/mol
3. C=CO.S=C/C=C\CCl; ΔE +12 ± 1 kcal/mol   Ea = 36 ± 1 kcal/mol
4. S=C[C@@H]1CCO[C@H]1CCl; ΔE -17 ± 1 kcal/mol   Ea = 39 ± 1 kcal/mol
5. CC=O.S/C=C\C=C/Cl; ΔE +2 ± 1 kcal/mol   Ea = 45 ± 1 kcal/mol
6. CC=O.S/C=C\C=C\Cl; ΔE +2 ± 1 kcal/mol   Ea = 48 ± 1 kcal/mol
7. CC=O.SC=C=CCCl; ΔE +18 ± 1 kcal/mol   Ea = 56 ± 1 kcal/mol
Reactions of C=COC(/C=C/[SiH3])C(=O)O
1. O=CCC([SiH3])/C=C\C(=O)O; ΔE -20 ± 1 kcal/mol   Ea = 28 ± 1 kcal/mol
2. O=CCC([SiH3])/C=C/C(=O)O; ΔE -21 ± 1 kcal/mol   Ea = 28 ± 1 kcal/mol
3. O=CCO/C(O)=C\C=C\[SiH3]; ΔE +14 ± 1 kcal/mol   Ea = 46 ± 1 kcal/mol
4. C=COC(/C=C/[SiH3])=C(O)O; ΔE +17 ± 1 kcal/mol   Ea = 76 ± 1 kcal/mol
Reactions of CC(O)BC(C)(C)[SiH3]
1. CC1[BH2-]C(C)(C)[SiH2][OH+]1; ΔE 0 ± 1 kcal/mol   Ea = 18 ± 1 kcal/mol
2. CC1BC(C)(C)[SiH2]O1.[H][H]; ΔE -8 ± 1 kcal/mol   Ea = 40 ± 1 kcal/mol
3. CC(C)BC(C)O[SiH3]; ΔE -21 ± 1 kcal/mol   Ea = 63 ± 1 kcal/mol
4. C=CBC(C)(C)[SiH3].O; ΔE +11 ± 1 kcal/mol   Ea = 65 ± 1 kcal/mol
Reactions of C=CC/C=C/C(OC=C)SC
1. C=CCC(/C=C\SC)CC=O; ΔE -18 ± 1 kcal/mol   Ea = 30 ± 1 kcal/mol
Reactions of C#C/C=C/COC=C
1. C#CC(C=C)CC=O; ΔE -13 ± 1 kcal/mol   Ea = 32 ± 1 kcal/mol
2. C#CCC=C.C=C=O; ΔE +7 ± 1 kcal/mol   Ea = 53 ± 1 kcal/mol
3. C#C.C#C/C=C/CO; ΔE +34 ± 1 kcal/mol   Ea = 82 ± 1 kcal/mol
4. C=C=C/C=C\OC=C; ΔE -4 ± 1 kcal/mol   Ea = 83 ± 1 kcal/mol
Reactions of CO/C(N)=C1/C=CSC1
1. CC1(C(N)=O)C=CSC1; ΔE -34 ± 1 kcal/mol   Ea = 43 ± 2 kcal/mol
2. CO.N=C=C1C=CSC1; ΔE +28 ± 1 kcal/mol   Ea = 60 ± 1 kcal/mol
Reactions of CC1C=NC(Cl)(Cl)C1=O
1. CC1=CN=C(Cl)C1=O.Cl; ΔE +13 ± 1 kcal/mol   Ea = 40 ± 1 kcal/mol
2. C/C(C=O)=C/N=C(Cl)Cl; ΔE +10 ± 1 kcal/mol   Ea = 69 ± 2 kcal/mol
3. CC1=C(O)C(Cl)(Cl)N=C1; ΔE +3 ± 1 kcal/mol   Ea = 74 ± 1 kcal/mol
Reactions of C=COC/C=C/c1ccc(C(F)(F)F)cc1
1. C=CC(CC=O)c1ccc(C(F)(F)F)cc1; ΔE -12 ± 1 kcal/mol   Ea = 35 ± 1 kcal/mol
Reactions of C=COC/C=C/CO
1. C=CC(CO)CC=O; ΔE -17 ± 1 kcal/mol   Ea = 32 ± 1 kcal/mol
2. C=COCCCC=O; ΔE -14 ± 1 kcal/mol   Ea = 74 ± 1 kcal/mol
3. C=C=CCOC=C.O; ΔE +23 ± 1 kcal/mol   Ea = 80 ± 1 kcal/mol